Isomers by computed energy, kcal/mol (gas phase, no zero-point energy; best shapes found; from a machine-learned potential, ±0.4 kcal/mol)

isomer,energy
N=C/C=C/CBr,0.0
N/C=C/C=C/Br,1.3
N=C/C=C\CBr,2.0
N=CC/C=C/Br,5.6
N[C@H]1C=C[C@@H]1Br,13.6

isomer,energy
CC[C@@H]1C(=O)CC[C@H](C)C1=O,0.0
CC[C@H]1C(=O)[C@@H](C)CC=C1O,9.6
CCC1=C(O)C(C)CC=C1O,18.7
CCCC(=O)C(C)CC=C=O,26.0
C/C=C/C=C(/O)C(C=O)CC,33.8
C=C[C@@]1(O)[C@@H](CC)C(=O)[C@H]1C,35.9
C=CC/C=C(/O)C(C=O)CC,39.6

isomer,energy
C=C/C=C/CC=C,0.0
C=C/C=C\CC=C,1.2
C=C/C=C/C1CC1,4.2
C=CC=C=CCC,9.6
C/C=C/C=C1CC1,13.4
C/C=C\C=C1CC1,14.4
C1=CC(C2CC2)C1,17.4
C/C=C/C1[C@H]2C[C@H]12,23.8
C/C=C\[C@H]1[C@@H]2C[C@H]12,24.8
C/C=C\C1[C@H]2C[C@H]12,26.7

isomer,energy
NC1=CCC=CN1,0.0
NC1=NC[C@H]2C[C@@H]12,2.7
N=C1NC[C@H]2C[C@@H]12,3.8
N[C@H]1N=C[C@@H]2C[C@H]12,12.0
[NH3+]C1=CCC=C[N-]1,42.5
[NH-]C1=CCC=C[NH2+]1,46.9